Loss of acetic acid, calculated barrier (electronic energies, gas phase; closed-shell steps only; ±3 kJ/mol)

(barrier; kJ/mol)
CC(=O)Nc1cccnc1N[N+](=O)[O-] → CC(=O)O.[O-][n+]1nc2ncccc2[nH]1: 316
CC(=O)OC(O)F → CC(=O)O.O=CF: 71
C=C(O)OC(C)(P)CF → C/C(P)=C/F.CC(=O)O: 156
C=C(O)OC(C)(P)CF → C=C(P)CF.CC(=O)O: 139
C=C(O)OC(C)(P)CF → CC(=O)O.CC(=P)CF: 112
CC(O)(O)CB([O-])O → C=[B-](O)O.CC(=O)O: 165
C=C(C)C(=S)C(C)(O)O → CC(=O)O.CC(C)=C=S: 208